[1,5] shift of a group, calculated (gas phase, electronic energies; closed-shell steps only)

barrier, reaction energy in eV
N=C(F)C1=C=NCC1=O | N#C/C(C(=N)F)=C1\CO1 | 0.36 ± 0.03 | -1.14 ± 0.03
O=C(Cl)/C(F)=C1/CC1F | C=C1C(F)=C(Cl)OC1F | 1.56 ± 0.03 | -0.65 ± 0.03
C=C1CC2=C1C(=O)CO2 | C=C1CC(=O)/C1=C1\CO1 | 1.70 ± 0.02 | 0.71 ± 0.02
CC(C)C1=CC=C(O)C1CN | CC(C)C1=CC(O)(CN)C=C1 | 1.93 ± 0.03 | 0.32 ± 0.03
CC(C)C1=CC=C(O)C1CN | CC(C)C1(CN)C=CC(O)=C1 | 2.24 ± 0.03 | 0.29 ± 0.03
FC1(Cl)C=CC(=S)C1 | FC1=CC=C(SCl)C1 | 2.30 ± 0.03 | 0.42 ± 0.02
CC1=C(CS)CC=C1 | C=C1CC(S)C=C1C | 2.44 ± 0.09 | -0.03 ± 0.02
CN(C)C(F)C1=CC=CCO1 | CN(C)/C=C1\C=CC(F)CO1 | 2.51 ± 0.03 | 0.26 ± 0.03
CO/C(C)=C\C(N)=N\C(=O)F | CC(=O)/C=C(/N)N(C)C(=O)F | 2.56 ± 0.03 | -0.17 ± 0.03
CC/C=C(\N=O)C(C)=O | C=C/C(=N\OC)C(C)=O | 2.70 ± 0.03 | -0.30 ± 0.03
FC1(Cl)C=CC(=S)C1 | FSC1=CC=C(Cl)C1 | 3.37 ± 0.03 | 0.74 ± 0.02
COC1(C)C=C1C#CC(C)=O | COC1=CC1=C=C(C)C(C)=O | 4.23 ± 0.02 | 0.07 ± 0.02